[1,3] hydrogen shift, calculated barrier (gas phase, no zero-point energy; closed-shell steps only; ±0.5 kcal/mol)

(barrier; kcal/mol)
- CC(C)(N)C(N)S → CC(C)(N)C([NH3+])[S-]: 32.1
- NC(O)(C=O)C(O)=S → NC(O)(C=O)C(=O)S: 32.4
- C=C(C)C(C)(CC)C(=C)O → C=C(C)C(C)(CC)C(C)=O: 57.5
- C=C(N)N(O)CN → CC(=N)N(O)CN: 59.9
- COC(=N)C(C)OCC=O → COC(=N)C(C)O/C=C/O: 71.3
- C=C(CO)N(C)N → C=C([CH-]O)[NH+](C)N: 73.8